Isomers by computed energy, kcal/mol (gas phase, electronic energies; best shapes found; from a machine-learned potential, ±0.6 kcal/mol)

| isomer | energy |
|---|---|
| C=C/C=C(/S)CC(=O)O | 0.0 |
| CCC1S/C1=C\C(=O)O | 2.0 |
| O=C(O)/C=C(\S)C1CC1 | 3.6 |
| OC(O)=CC(=S)C1CC1 | 8.8 |